Calculated reaction path (gas phase, electronic energies; machine-learned potential, ±0.02 eV)

CCOCOC.[Cl-] → CCOC[O-].CCl (substitution at carbon)

Start (Å)
C 0.22 0.95 -1.35
O 0.55 -0.26 -0.71
C 0.12 -0.23 0.63
O 0.33 -1.52 1.12
C -0.18 -1.61 2.44
C 0.66 0.86 -2.79
H 0.73 1.79 -0.85
H -0.85 1.14 -1.27
H 0.74 0.49 1.19
H -0.93 0.06 0.72
H -1.22 -1.26 2.49
H -0.10 -2.65 2.75
H 0.41 -0.99 3.13
H 1.73 0.67 -2.85
H 0.14 0.04 -3.29
H 0.43 1.79 -3.32
Cl -2.99 0.79 1.97

Saddle point (Å), 1.70 eV above the start
C 0.44 0.62 -1.73
O 0.53 -0.47 -0.86
C -0.36 -0.29 0.29
O -0.27 -1.30 1.13
C -0.89 -0.62 3.00
C 1.26 0.34 -2.97
H 0.80 1.54 -1.24
H -0.61 0.81 -2.01
H -0.08 0.70 0.72
H -1.38 -0.16 -0.17
H -1.83 -0.39 2.54
H -0.69 -1.63 3.29
H -0.08 0.08 2.91
H 2.30 0.16 -2.69
H 0.88 -0.55 -3.47
H 1.23 1.18 -3.66
Cl -1.50 0.04 4.94

Product (Å), 1.34 eV from the start
C -0.04 0.69 -1.45
O -0.19 -0.41 -0.62
C -1.60 -0.44 0.00
O -1.76 -1.42 0.82
C 0.24 -0.74 2.59
C 1.36 0.67 -2.05
H -0.19 1.63 -0.90
H -0.79 0.68 -2.26
H -1.66 0.60 0.45
H -2.25 -0.44 -0.91
H -0.69 -0.27 2.85
H 0.15 -1.81 2.66
H 0.57 -0.45 1.61
H 2.10 0.67 -1.25
H 1.50 -0.23 -2.64
H 1.52 1.54 -2.69
Cl 1.50 -0.21 3.80

Changing bonds at start, saddle and product (Å; atoms numbered as listed): O4-C5 1.42, 2.08, 2.75; C5-Cl17 3.72, 2.14, 1.82


CSCOCOCC1CO1 → CSCOCOCC(C)=O

Start (Å)
C -0.75 1.69 0.62
O -0.44 1.45 -0.75
C 0.42 0.39 -0.93
O -0.22 -0.80 -0.53
C 0.61 -1.92 -0.71
S -1.69 3.19 0.80
C -0.44 4.38 0.31
C -0.17 -3.14 -0.33
C -0.05 -3.73 0.99
O 0.61 -4.32 -0.14
H 0.18 1.76 1.19
H -1.36 0.88 1.02
H 0.66 0.35 -1.99
H 1.34 0.52 -0.33
H 0.93 -2.00 -1.76
H 1.51 -1.86 -0.08
H 0.42 4.34 0.98
H -0.89 5.36 0.37
H -0.12 4.19 -0.72
H -1.10 -3.29 -0.88
H 0.62 -3.28 1.71
H -0.86 -4.32 1.40

Saddle point (Å), 2.67 eV above the start
C -0.88 1.54 0.63
O -0.60 1.34 -0.75
C 0.38 0.38 -0.96
O -0.11 -0.88 -0.56
C 0.85 -1.89 -0.75
S -1.84 3.02 0.85
C -0.60 4.23 0.35
C 0.27 -3.22 -0.25
C -0.11 -3.25 1.18
O 0.97 -4.30 -0.62
H 0.06 1.61 1.19
H -1.47 0.71 1.03
H 0.60 0.38 -2.02
H 1.29 0.61 -0.38
H 1.10 -2.01 -1.81
H 1.78 -1.67 -0.20
H 0.26 4.19 1.01
H -1.06 5.21 0.42
H -0.30 4.05 -0.68
H -0.72 -3.35 -0.75
H 0.42 -3.93 1.83
H -1.09 -2.91 1.48

Product (Å), -1.22 eV from the start
C -0.92 1.42 0.63
O -0.70 1.23 -0.77
C 0.35 0.38 -1.02
O 0.03 -0.91 -0.56
C 1.10 -1.81 -0.76
S -1.90 2.88 0.91
C -0.69 4.12 0.41
C 0.79 -3.16 -0.13
C -0.45 -3.28 0.70
O 1.57 -4.07 -0.30
H 0.04 1.51 1.14
H -1.48 0.58 1.04
H 0.50 0.37 -2.10
H 1.27 0.72 -0.52
H 1.30 -1.97 -1.82
H 2.02 -1.44 -0.30
H 0.18 4.09 1.06
H -1.17 5.09 0.51
H -0.40 3.97 -0.62
H -1.32 -3.04 0.10
H -0.52 -4.29 1.10
H -0.42 -2.55 1.51

Changing bonds at start, saddle and product (Å; atoms numbered as listed): C8-H20 1.08, 1.12, 2.13; C9-O10 1.43, 2.34, 2.39; C9-H20 2.19, 2.02, 1.09


NC1CNC(=O)S1 → N=CCNC(=O)S

Start (Å)
N 1.96 0.06 0.49
C 0.53 0.14 0.63
C -0.09 0.79 -0.59
N -1.49 0.42 -0.57
C -1.78 -0.85 -0.12
O -2.81 -1.44 -0.28
S -0.36 -1.47 0.79
H 2.40 -0.24 1.35
H 2.21 -0.60 -0.24
H 0.31 0.72 1.53
H 0.02 1.87 -0.55
H 0.41 0.41 -1.49
H -2.12 0.76 -1.27

Saddle point (Å), 2.04 eV above the start
N 1.78 0.10 0.82
C 0.68 0.73 0.63
C -0.04 0.73 -0.66
N -1.38 0.28 -0.42
C -1.64 -1.13 -0.31
O -2.80 -1.46 -0.48
S -0.27 -2.11 0.09
H 2.23 0.08 1.73
H 2.01 -0.64 0.16
H 0.28 1.32 1.45
H -0.07 1.77 -0.99
H 0.51 0.13 -1.40
H -2.11 0.75 -0.94

Product (Å), 0.85 eV from the start
N 1.83 0.42 1.03
C 0.70 0.95 0.79
C 0.09 0.83 -0.57
N -1.19 0.15 -0.54
C -1.43 -1.19 -0.55
O -2.54 -1.65 -0.69
S -0.07 -2.33 -0.38
H 2.11 0.57 2.00
H 0.91 -1.48 -0.03
H 0.10 1.47 1.55
H -0.08 1.82 -0.99
H 0.79 0.31 -1.23
H -2.03 0.69 -0.70

Bond lengths, start to saddle to product (Å; atoms in order): N1-H9 1.01, 1.02, 2.37; C2-S7 1.85, 3.04, 3.57; S7-H9 2.91, 2.72, 1.34